Computed reactions and their energies (gas phase, electronic energies; relative to separate molecules; products apart, ions in contact)

**C[Si](C)(C)C1C=CCC1.F**
- C[Si](C)(C)[C@@H]1CCC[C@@H]1F: energy change -57 ± 3 kJ/mol  (addition)
- C[Si](C)(C)[C@@H]1CCC[C@H]1F: energy change -51 ± 3 kJ/mol  (addition)
- C[Si](C)(C)[C@@H]1CC[C@@H](F)C1: energy change -54 ± 3 kJ/mol  (addition)
- C[Si](C)(C)CCC/C=C\F: energy change 22 ± 3 kJ/mol
- CCC(/C=C\F)[Si](C)(C)C: energy change 17 ± 3 kJ/mol

* * *

**CCCO/C(C)=N\C#N**
- C=CC.CC(=O)NC#N: energy change 30 ± 3 kJ/mol  (loss of propene)
- CCCN=C=NC(C)=O: energy change -17 ± 3 kJ/mol  ([1,5] shift of a group)
- C=C(NC#N)OCCC: energy change 53 ± 3 kJ/mol  ([1,3] hydrogen shift)
- C=C=NC#N.CCCO: energy change 189 ± 3 kJ/mol
- CCC1OC(C)=NC1=N: energy change -73 ± 3 kJ/mol

* * *

**CC1=CC(CCl)O1**
- CC(=O)/C=C/CCl: energy change -101 ± 2 kJ/mol  (ring opening)
- CC1=CCC(Cl)O1: energy change -109 ± 2 kJ/mol

* * *

**CBC.CCC1C=CCC1**
- CC[C@@H]1CC[C@@H](B(C)C)C1: energy change -125 ± 3 kJ/mol  (addition)
- CC[C@@H]1CCC[C@@H]1B(C)C: energy change -120 ± 3 kJ/mol  (addition)

* * *

**ClC1=NN2ON2S1**
- [N-]=N/C(Cl)=[S+]/N=O: energy change -154 ± 2 kJ/mol

* * *

**CC1C=CCC1.c1c[nH]cn1**
- C[C@@H]1CC[C@@H]2[C@H]1[C@@H]1N=C[C@H]2N1: energy change -21 ± 3 kJ/mol  ([4+2] cycloaddition)
- C[C@@H]1CCC[C@@H]1[C@H]1C=NC=N1: energy change -25 ± 3 kJ/mol  (addition)
- C[C@@H]1CC[C@@H]([C@@H]2C=NC=N2)C1: energy change -34 ± 3 kJ/mol  (addition)
- C[C@@H]1CCC[C@H]1[C@H]1C=NC=N1: energy change -33 ± 3 kJ/mol  (addition)
- CC1=C[C@@H]([C@H]2CNC=N2)CC1: energy change -26 ± 3 kJ/mol  (addition)
- C[C@@H]1CC=C[C@H]1C1NC=CN1: energy change 42 ± 3 kJ/mol  (addition)
- C[C@@H]1CC[C@@H]([C@H]2C=NC=N2)C1: energy change -34 ± 3 kJ/mol  (addition)
- C[C@@H]1CC[C@@H](n2ccnc2)C1: energy change -85 ± 3 kJ/mol  (addition)
- C[C@@H]1CCC[C@H]1n1ccnc1: energy change -87 ± 3 kJ/mol  (addition)

* * *

**COC[C]O**
- C=C=O.CO: energy change -152 ± 1 kJ/mol  (loss of methanol)
- C.C=O.[C-]#[O+]: energy change -186 ± 1 kJ/mol

* * *

**Br.CS(=O)C1C=CCC1**
- BrC1C=CCC1.CSO: energy change -6 ± 3 kJ/mol
- CS(=O)C1CCC(Br)C1: energy change -90 ± 3 kJ/mol  (addition)
- CS(=O)C1CCCC1Br: energy change -81 ± 3 kJ/mol  (addition)
- C/[S+]=C1/C=CCC1.O.[Br-]: energy change -21 ± 3 kJ/mol  (loss of bromide)